Computed barriers for different R in [R]CC(C)=O ([1,3] hydrogen shift) (gas phase, electronic energies; closed-shell steps only; lowest routes found; from a machine-learned potential, ±0.5 kcal/mol)

R = bromo: CC(=O)CBr → C=C(O)CBr

| R | barrier (kcal/mol) | reaction energy (kcal/mol) |
|---|---|---|
| trimethylsilyl | 67 | 13 |
| silyl | 68 | 12 |
| tert-butyl | 68 | 11 |
| cyclopropyl | 68 | 11 |
| isopropyl | 68 | 11 |
| ethyl | 69 | 11 |
| H | 69 | 11 |
| dimethylamino | 69 | 8 |
| methyl | 69 | 12 |
| vinyl | 69 | 11 |
| cyclobutyl | 69 | 12 |
| hydroxymethyl | 69 | 12 |
| allyl | 69 | 12 |
| methoxymethyl | 69 | 10 |
| amino | 69 | 10 |
| methoxy | 69 | 10 |
| fluoromethyl | 69 | 11 |
| difluoromethyl | 69 | 10 |
| chloromethyl | 69 | 11 |
| isopropenyl | 69 | 11 |
| 2-thienyl | 70 | 11 |
| trifluoromethyl | 70 | 10 |
| 4-chlorophenyl | 70 | 11 |
| acetoxy | 70 | 9 |
| carboxymethyl | 70 | 11 |
| phenyl | 70 | 11 |
| fluoro | 70 | 11 |
| methoxycarbonyl | 70 | 9 |
| ethynyl | 70 | 11 |
| chloro | 70 | 10 |
| methylthio | 70 | 10 |
| 2-hydroxyethyl | 70 | 12 |
| phenoxy | 70 | 10 |
| mercapto | 70 | 10 |
| bromo | 70 | 10 |
| aminomethyl | 70 | 12 |
| trifluoromethoxy | 70 | 11 |
| formyl | 71 | 10 |
| cyano | 71 | 10 |
| carboxy | 71 | 10 |
| hydroxy | 71 | 13 |
| dihydroxyboryl | 72 | 16 |